Computed reactions, easiest found (electronic energies, gas phase; reactants and products apart; closed-shell steps only)

Reactions of F/C=C/C(S)N1OS1.SN1CCC1Cl
  F[C@H](C[C@H](S)N1OS1)SN1CC[C@@H]1Cl   barrier 39.1 ± 1.0 kcal/mol, ΔE -26.9 ± 1.0 kcal/mol

Reactions of CC1=C(F)C(F)CCC1
  CC1=C(F)C=CCC1.F   barrier 57.1 ± 0.6 kcal/mol, ΔE 10.9 ± 0.6 kcal/mol
  CC1(F)CCCC=C1F   barrier 60.4 ± 0.6 kcal/mol, ΔE -2.3 ± 0.6 kcal/mol
  CC1=CCCC=C1F.F   barrier 60.4 ± 0.7 kcal/mol, ΔE 11.3 ± 0.6 kcal/mol
  CC1=C=C(F)CCC1.F   barrier 93.8 ± 0.6 kcal/mol, ΔE 52.1 ± 0.6 kcal/mol
  C=C[C@H](F)[C@H](F)C(=C)C   barrier 96.4 ± 0.7 kcal/mol, ΔE 25.0 ± 0.6 kcal/mol
  C=CCC(C)/C(F)=C/F   barrier 96.7 ± 0.7 kcal/mol, ΔE 28.6 ± 0.6 kcal/mol

Reactions of BrC1=NCNC1.C1COOCN1
  Br.C1N=C(N2CCOOC2)CN1   barrier 22.8 ± 0.8 kcal/mol, ΔE -8.8 ± 0.9 kcal/mol
  BrC12CNCN1OCCNCO2   barrier 42.5 ± 2.2 kcal/mol, ΔE -37.9 ± 0.9 kcal/mol

Reactions of C=C=C(C)PC.OCC1=NOO1
  CP/C(C)=C1/C[O+]1/N=C(\[O-])CO   barrier 11.9 ± 0.9 kcal/mol, ΔE -36.9 ± 0.8 kcal/mol
  CP/C(C)=C\CN1OO/C1=C/O   barrier 43.7 ± 0.8 kcal/mol, ΔE -9.3 ± 0.8 kcal/mol